Isomers, calculated energies in eV (electronic energies, gas phase; best shapes found)

C=C1CNCC=C(CCl)C1=O < C=C/C(=C\Cl)C(=O)C(=C)CN < C=NCC(=C)C(=O)C(=C)CCl < CC1=C([O-])C(CCl)=CC=[NH+]C1 < C=C=C(O)/C(=C\CN=C)CCl
0.00, 0.52 ± 0.03, 0.65 ± 0.03, 0.77 ± 0.09, 1.71 ± 0.03